Calculated reaction path (electronic energies, gas phase; ±0.6 kcal/mol)

C=C(N)N1C(=C)C1F → C=C1N=C(N)CC1F ([1,3] shift of a group)

Reactant (Å):
C -1.48 -0.85 0.60
C -0.44 -1.01 -0.23
N -0.34 -1.97 -1.22
N 0.74 -0.24 -0.13
C 0.83 1.00 0.50
C 0.76 1.61 1.67
C 0.92 0.96 -0.94
F 2.10 1.06 -1.60
H -2.33 -1.50 0.54
H -1.45 -0.09 1.36
H -1.21 -2.27 -1.62
H 0.37 -1.78 -1.92
H 0.94 2.68 1.72
H 0.56 1.07 2.58
H 0.09 1.29 -1.55

Transition state (Å), 23.1 kcal/mol above it:
C -1.60 -0.45 0.21
C -0.45 -1.06 -0.21
N -0.44 -2.31 -0.83
N 0.79 -0.54 0.00
C 0.81 0.78 0.44
C 1.17 1.32 1.61
C 0.66 1.36 -0.85
F 1.53 2.25 -1.31
H -2.57 -0.90 0.04
H -1.55 0.46 0.78
H -1.29 -2.56 -1.31
H 0.39 -2.46 -1.38
H 1.30 2.38 1.70
H 1.37 0.68 2.46
H -0.03 1.00 -1.59

Product (Å), at -54.6 kcal/mol:
C -1.11 0.12 -0.64
C -0.46 -1.07 0.02
N -1.09 -2.27 0.07
N 0.71 -0.86 0.52
C 1.02 0.50 0.34
C 2.21 1.04 0.59
C -0.19 1.25 -0.18
F -0.80 1.94 0.86
H -1.11 0.00 -1.72
H -2.14 0.29 -0.31
H -1.84 -2.45 -0.57
H -0.53 -3.06 0.34
H 2.37 2.10 0.41
H 3.01 0.45 0.98
H 0.04 1.98 -0.95

Changing bonds at start, saddle and product (Å; atoms numbered as listed): N4–C7 1.45, 2.09, 2.40; C1–C7 3.38, 3.09, 1.52


COCNOC(C)=O → CC(=O)O.COC=N (loss of acetic acid)

Reactant (Å):
C 0.66 1.16 -0.25
N 1.31 0.28 0.68
O 0.59 -0.96 0.75
C -0.43 -0.93 1.65
C -1.04 -2.29 1.77
O -0.78 0.05 2.23
O 0.68 0.64 -1.56
C -0.03 1.47 -2.45
H -0.36 1.34 0.09
H 1.22 2.10 -0.21
H 2.18 -0.03 0.27
H -0.59 -3.00 1.09
H -2.11 -2.21 1.58
H -0.91 -2.63 2.80
H 0.04 1.02 -3.43
H 0.40 2.47 -2.48
H -1.08 1.55 -2.16

Transition state (Å), 40.8 kcal/mol above it:
C 1.04 0.90 -0.24
N 1.70 -0.19 0.22
O 0.46 -1.65 0.29
C -0.61 -1.24 0.85
C -1.13 -2.01 2.03
O -1.20 -0.20 0.47
O 1.02 1.09 -1.62
C -0.08 1.89 -2.04
H -0.07 0.64 0.14
H 1.30 1.80 0.33
H 2.08 -0.73 -0.56
H -0.91 -3.07 1.91
H -2.19 -1.84 2.15
H -0.61 -1.66 2.92
H 0.04 2.04 -3.11
H -0.07 2.85 -1.53
H -1.02 1.38 -1.84

Product (Å), at -43.7 kcal/mol:
C 0.27 1.58 -0.94
N 0.21 0.51 -0.27
O 0.17 -2.40 0.55
C -0.36 -2.12 1.60
C -0.78 -3.11 2.64
O -0.64 -0.86 1.96
O 0.71 1.66 -2.20
C 0.68 2.97 -2.78
H -0.36 -0.26 1.23
H -0.05 2.53 -0.50
H 0.53 -0.30 -0.80
H -0.51 -4.11 2.32
H -1.86 -3.04 2.79
H -0.30 -2.88 3.58
H 1.10 2.87 -3.77
H 1.29 3.66 -2.19
H -0.34 3.33 -2.85

Changing bonds at start, saddle and product (Å; atoms numbered as listed): C1–H9 1.09, 1.21, 2.92; N2–O3 1.44, 1.92, 3.03; O6–H9 2.53, 1.44, 0.99


CC(CN)C/N=N\C=N/CN → CC(CN)CN/N=C\N=C\N ([1,5] hydrogen shift)

Reactant (Å):
C -2.29 -1.75 0.76
C -0.86 -1.27 1.02
C -0.78 -0.49 2.33
N 0.54 -0.05 2.75
C -0.34 -0.48 -0.17
N -1.15 0.75 -0.36
N -1.08 1.34 -1.44
C -0.25 0.85 -2.51
N 0.96 1.12 -2.72
C 1.71 1.88 -1.70
N 2.98 1.27 -1.40
H -2.35 -2.37 -0.13
H -2.95 -0.89 0.63
H -2.65 -2.33 1.60
H -0.21 -2.15 1.12
H -1.20 -1.11 3.12
H -1.42 0.39 2.25
H 0.89 0.69 2.16
H 1.20 -0.80 2.73
H 0.69 -0.15 0.01
H -0.34 -1.08 -1.08
H -0.82 0.31 -3.27
H 1.15 2.00 -0.77
H 1.89 2.87 -2.12
H 2.85 0.33 -1.03
H 3.52 1.17 -2.25

Transition state (Å), 30.4 kcal/mol above it:
C -1.97 -1.50 0.89
C -0.55 -1.06 1.22
C -0.56 -0.13 2.43
N 0.74 0.28 2.96
C 0.15 -0.43 0.01
N -0.59 0.77 -0.43
N -1.32 0.58 -1.48
C -0.83 0.58 -2.72
N 0.33 1.13 -3.01
C 1.21 1.52 -2.01
N 2.34 0.68 -1.73
H -1.99 -2.16 0.02
H -2.61 -0.65 0.67
H -2.41 -2.04 1.73
H 0.04 -1.94 1.48
H -1.10 -0.62 3.24
H -1.11 0.78 2.18
H 1.24 0.86 2.29
H 1.32 -0.53 3.14
H 1.16 -0.13 0.28
H 0.21 -1.15 -0.81
H -1.50 0.30 -3.52
H 0.50 1.52 -1.01
H 1.53 2.56 -2.09
H 2.24 -0.22 -2.18
H 3.21 1.10 -2.01

Product (Å), at -27.3 kcal/mol:
C -2.30 -1.71 0.88
C -0.90 -1.57 1.48
C -0.85 -0.36 2.41
N 0.43 -0.10 3.07
C 0.21 -1.54 0.43
N 0.48 -0.22 -0.11
N -0.53 0.27 -0.90
C -0.20 1.10 -1.82
N 1.13 1.45 -2.09
C 1.30 2.35 -2.98
N 2.53 2.74 -3.38
H -2.36 -2.60 0.25
H -2.54 -0.85 0.27
H -3.05 -1.80 1.67
H -0.71 -2.47 2.09
H -1.61 -0.48 3.18
H -1.11 0.53 1.84
H 1.12 0.14 2.37
H 0.76 -0.94 3.54
H 1.15 -1.86 0.89
H -0.03 -2.27 -0.36
H -1.00 1.53 -2.41
H 1.38 -0.15 -0.58
H 0.47 2.85 -3.49
H 3.31 2.43 -2.84
H 2.63 3.60 -3.88

Changing bonds at start, saddle and product (Å; atoms numbered as listed): C10–H23 1.09, 1.23, 3.47; N6–H23 2.65, 1.44, 1.01